Calculated relative energies of isomers, kcal/mol (electronic energies, gas phase; best shapes found; ±0.6 kcal/mol)

| isomer | energy |
|---|---|
| C/C=C/C(=C\Cl)CC | 0.0 |
| CCC1=C[C@@H](C)[C@H]1Cl | 7.6 |
| C/C=C/C1(CCl)CC1 | 9.8 |

---

| isomer | energy |
|---|---|
| CC1(F)N=CCOC1=N | 0.0 |
| CC(F)(C#N)/N=C\CO | 9.8 |
| CC(F)/N=C\COC#N | 20.0 |
| C[C@@]1(F)N2C=CO[C@]21N | 22.6 |

---

| isomer | energy |
|---|---|
| C=C=C(C=N)[SiH2]CN | 0.0 |
| C=C1[C@@H](C=N)[Si@H]1CN | 10.7 |
| C=C1/C(=C/N)[SiH]1CN | 13.1 |
| CC1=C2[C@@H](N)NC[Si@H]12 | 24.8 |
| NCC1=C2CNC[SiH]12 | 28.4 |
| NC[Si@@H]1C2=C1[C@H](N)C2 | 41.3 |

---

| isomer | energy |
|---|---|
| C=C1CCC2=C1CP(CN)S2 | 0.0 |
| C#CC1=C(CC)SP(CN)C1 | 29.5 |
| CCC1SP2CNC=C=C1C2 | 41.5 |
| C#C[C@@]12CP(CN)S[C@@H]1[C@H]2C | 43.7 |